Easiest reactions found, calculated (gas phase, no zero-point energy; reactants and products apart; from a machine-learned potential, ±4 kJ/mol)

From CCC1CC/C1=C(\N)F

| product | reaction energy (kJ/mol) | barrier (kJ/mol) |
|---|---|---|
| CCC1CCC1=C=N.F | +84 | 227 |

* * *

From C=C(O)/C(O)=N/C(=O)CC

| product | reaction energy (kJ/mol) | barrier (kJ/mol) |
|---|---|---|
| C=C(O)C(=O)/N=C(\O)CC | +1 | 15 |

* * *

From O=CSC#CBr.OC1=C(S)CC1

| product | reaction energy (kJ/mol) | barrier (kJ/mol) |
|---|---|---|
| O=C1CC[C@]1(S)[C@@H](O)SC#CBr | -106 | 63 |
| O=CS/C(=C\Br)C1(O)CCC1=S | -205 | 78 |
| O=CS/C=C(\Br)C1(O)CCC1=S | -213 | 97 |
| O=CS/C(=C\Br)C1(S)CCC1=O | -246 | 98 |
| O[C@H](SC#CBr)[C@@]1(O)CCC1=S | -61 | 105 |
| O=CC1(S)CCC1=O.S=C=CBr | -104 | 122 |
| OC1=C(SC(O)SC#CBr)CC1 | -50 | 134 |

* * *

From BrC1=NCCC1.C=CC(C)NS

| product | reaction energy (kJ/mol) | barrier (kJ/mol) |
|---|---|---|
| C[C@H](CC[C@@]1(Br)CCC=N1)NS | -113 | 156 |
| CC(CCN1CCC=C1Br)NS | -46 | 190 |